Computed reactions and their energies (electronic energies, gas phase; reactants and products apart; ±3 kJ/mol)

Reactions of CC(=N)S(C)=O
  CC#N.C[SH]=O   energy change 57 kJ/mol
  [CH2-][S+](O)C(C)=N   energy change 124 kJ/mol
  C=S.CC(N)=O   energy change -42 kJ/mol
  CC1(N)CS1=O   energy change 20 kJ/mol
  CNC(C)=S=O   energy change -33 kJ/mol
Reactions of CC(=N)C=O.CC(=O)O
  CC(=N)C(O)OC(C)=O   energy change -48 kJ/mol
  C=C(O)OC(C)(N)C=O   energy change 57 kJ/mol
  C=C(C=O)NC(C)(O)O   energy change 6 kJ/mol
  CC(=C=O)NC(C)(O)O   energy change 56 kJ/mol
  CC(=O)ONC(C)C=O   energy change 111 kJ/mol
  CC(=O)OC=O.CC=N   energy change 28 kJ/mol